Computed barriers and reaction energies (gas phase, electronic energies; reactants and products apart; closed-shell steps only)

reactant: CC1=[CH:1][CH:2]1[C:3](C)(C)[OH:4]
product: CC1=[CH:2][CH2:1]1.C[C:3](C)=[O:4]
bonds: broken C2-C3, O4-H5; formed C1-H5
barrier: 1.91 ± 0.01 eV
reaction energy: 0.58 ± 0.01 eV

reactant: C[C:1]1=C[CH:2]1[C:3](C)(C)[OH:4]
product: C[C:3](C)=[O:4].C[CH:1]1C=[CH:2]1
bonds: broken C2-C3, O4-H5; formed C1-H5
barrier: 2.15 ± 0.01 eV
reaction energy: 0.73 ± 0.01 eV

reactant: CC(C)(C1[C:1](C)=[CH:2]1)[OH:3]
product: CC1(C)[C@H]2[C@:1](C)([CH2:2]2)[O:3]1
bonds: broken O3-H4; formed C1-O3, C2-H4
barrier: 2.42 ± 0.01 eV
reaction energy: -0.52 ± 0.01 eV

reactant: CC(C)(O)[CH:3]1C=[C:2]1[CH3:1]
product: CC(C)(O)[CH2:3]C=[C:2]=[CH2:1]
bonds: broken C1-H4, C2-C3; formed C3-H4
barrier: 3.53 ± 0.01 eV
reaction energy: -0.69 ± 0.01 eV

reactant: CC1=CC1[C:1](C)([CH3:2])[OH:3]
product: CC1=CC1[C:1](C)=[O:3].[CH4:2]
bonds: broken C1-C2, O3-H4; formed C2-H4
barrier: 3.72 ± 0.01 eV
reaction energy: 0.27 ± 0.01 eV

* * *

reactant: CCN[C:1](N)([SH:2])[NH:3]O
product: CCN/[C:1](N)=[N:3]\O.[SH2:2]
bonds: broken C1-S2, N3-H4; formed S2-H4
barrier: 0.73 ± 0.02 eV
reaction energy: 0.11 ± 0.02 eV

reactant: CCN[C:1](N)([SH:2])[NH:3]O
product: CCN/[C:1](N)=[N:3]/O.[SH2:2]
bonds: broken C1-S2, N3-H4; formed S2-H4
barrier: 1.16 ± 0.03 eV
reaction energy: -0.13 ± 0.02 eV

reactant: CCNC(N)([SH:1])[NH:2]O
product: CCNC(N)([S-:1])[NH2+:2]O
bonds: broken S1-H3; formed N2-H3
barrier: 1.21 ± 0.02 eV
reaction energy: 0.51 ± 0.02 eV

reactant: CCNC(NO)([NH2:1])[SH:2]
product: CCNC(NO)([NH3+:1])[S-:2]
bonds: broken S2-H3; formed N1-H3
barrier: 1.30 ± 0.02 eV
reaction energy: 0.47 ± 0.02 eV

reactant: CCN[C:1](N)([SH:2])[NH:3]O
product: CCN[C:1](N)=[S:2].O[NH2:3]
bonds: broken C1-N3, S2-H4; formed N3-H4
barrier: 1.53 ± 0.02 eV
reaction energy: -0.19 ± 0.02 eV

* * *

reactant: C[CH:1]1NN=C[C:2]1=[S:3]
product: C[C@:1]12NN=C[C@H:2]1[S:3]2
bonds: broken C1-H4; formed C1-S3, C2-H4
barrier: 1.49 ± 0.02 eV
reaction energy: 0.13 ± 0.02 eV

reactant: CC1C(=S)C=[N:2][NH:1]1
product: CC1C([S-])=C[NH+:2]=[N:1]1
bonds: broken N1-H3; formed N2-H3
barrier: 2.66 ± 0.02 eV
reaction energy: 0.52 ± 0.02 eV

reactant: CC1NN=[CH:1]C1=[S:2]
product: CC1NN=[C:1]=C1[SH:2]
bonds: broken C1-H3; formed S2-H3
barrier: 3.26 ± 0.02 eV
reaction energy: 2.76 ± 0.02 eV

reactant: CC1N[N:1]=[CH:2]C1=S
product: CC1N[NH+:1]=[C:2]=C1[S-]
bonds: broken C2-H3; formed N1-H3
barrier: 3.66 ± 0.02 eV
reaction energy: 1.97 ± 0.02 eV

reactant: CC1C(=[S:2])C=N[NH:1]1
product: CC1C([SH:2])=CN=[N:1]1
bonds: broken N1-H3; formed S2-H3
barrier: 3.89 ± 0.02 eV
reaction energy: 0.32 ± 0.02 eV

* * *

reactant: C#C/[CH:1]=C/C=[CH2:2].CC(CF)[SiH3:3]
product: C#C[C@@H:1](/C=C\[CH3:2])[SiH2:3][C@H](C)CF
bonds: broken Si3-H4; formed C1-Si3, C2-H4
barrier: 1.49 ± 0.03 eV
reaction energy: -1.15 ± 0.03 eV

reactant: C#C/[CH:1]=C/C=[CH2:2].CC(CF)[SiH3:3]
product: C#C[CH2:1]/C=C\[CH2:2][SiH2:3]C(C)CF
bonds: broken Si3-H4; formed C1-H4, C2-Si3
barrier: 1.56 ± 0.03 eV
reaction energy: -1.07 ± 0.03 eV

reactant: C#C/C=C/[CH:1]=[CH2:2].CC(CF)[SiH3:3]
product: C#C/C=C/[C@H:1]([CH3:2])[SiH2:3][C@H](C)CF
bonds: broken Si3-H4; formed C1-Si3, C2-H4
barrier: 1.90 ± 0.09 eV
reaction energy: -1.20 ± 0.03 eV

reactant: C=C/[CH:2]=C/C#[CH:1].CC(CF)[SiH3:3]
product: C=C[CH2:2]C=C=[CH:1][SiH2:3]C(C)CF
bonds: broken Si3-H4; formed C1-Si3, C2-H4
barrier: 1.98 ± 0.03 eV
reaction energy: -1.27 ± 0.03 eV

reactant: C#C/[CH:1]=C/C=[CH2:2].CC(CF)[SiH3:3]
product: C#C[CH2:1]/C=C/[CH2:2][SiH2:3]C(C)CF
bonds: broken Si3-H4; formed C1-H4, C2-Si3
barrier: 2.43 ± 0.03 eV
reaction energy: -1.10 ± 0.03 eV

* * *

reactant: CC(C)C([OH:1])=[C:2]=C=O
product: CC(C)C(=[O:1])[CH:2]=C=O
bonds: broken O1-H3; formed C2-H3
barrier: 1.43 ± 0.02 eV
reaction energy: -0.76 ± 0.01 eV

reactant: C[CH:1]([CH3:2])[C:3](O)=C=[C:4]=O
product: C[CH:1]=[CH2:2].O=[CH:4]C#[C:3]O
bonds: broken C1-C3, C2-H5; formed C4-H5
barrier: 3.23 ± 0.01 eV
reaction energy: 2.18 ± 0.01 eV

reactant: C[CH:1](C)[C:2](=C=C=O)[OH:3]
product: C[CH2:1]C.O=C=C=[C:2]=[O:3]
bonds: broken C1-C2, O3-H4; formed C1-H4
barrier: 3.57 ± 0.02 eV
reaction energy: -0.01 ± 0.02 eV

* * *

reactant: C(N=[NH:1])=[O:2].COC(C)(N)[SH:3]
product: COC(C)(N)[S:3][NH:1]/N=C\[OH:2]
bonds: broken S3-H4; formed N1-S3, O2-H4
barrier: 1.04 ± 0.03 eV
reaction energy: -0.90 ± 0.03 eV

* * *

reactant: C=C[C@@](C)(F)[C@H:1]([CH3:2])[F:3]
product: C=CC(C)(F)[CH:1]=[CH2:2].[FH:3]
bonds: broken C1-F3, C2-H4; formed F3-H4
barrier: 2.70 ± 0.02 eV
reaction energy: 0.74 ± 0.02 eV

* * *

reactant: C/[CH:1]=C(\Cl)[S:2][CH2:3]C=[O:4]
product: C[CH:1](C(Cl)=[S:2])[O:4]C=[CH2:3]
bonds: broken S2-C3; formed C1-O4
barrier: 1.45 ± 0.02 eV
reaction energy: 0.48 ± 0.02 eV

reactant: C/[CH:1]=C(\Cl)[S:2][CH2:3][CH:4]=O
product: C[CH2:1]C(Cl)=[S:2].O=[C:4]=[CH2:3]
bonds: broken S2-C3, C4-H5; formed C1-H5
barrier: 2.49 ± 0.03 eV
reaction energy: 0.68 ± 0.02 eV

reactant: C/C=C(\Cl)S[CH2:1]C=[O:2]
product: C/C=C(\Cl)S/[CH:1]=C/[OH:2]
bonds: broken C1-H3; formed O2-H3
barrier: 2.88 ± 0.02 eV
reaction energy: 0.31 ± 0.02 eV

reactant: C/[CH:1]=[C:2](\Cl)SC[CH:3]=[O:4]
product: C[C@@H:1]1[C@@:2]2(Cl)SC[C@H:3]2[O:4]1
bonds: formed C1-O4, C2-C3
barrier: 2.99 ± 0.02 eV
reaction energy: 0.59 ± 0.02 eV

reactant: C/[CH:1]=[C:2](\Cl)S[CH2:3]C=[O:4]
product: C[C@@H:1]1[C@@H:2](Cl)S[CH:3]=C[O:4]1
bonds: broken C3-H5; formed C1-O4, C2-H5
barrier: 3.02 ± 0.02 eV
reaction energy: -0.24 ± 0.02 eV